[R]C(=C)COC=C ([1,4] hydrogen shift): computed barriers for 12 substituents R (electronic energies, gas phase; closed-shell steps only; lowest routes found; ±0.5 kcal/mol)

R = phenoxy: C=COCC(=C)Oc1ccccc1 → C=C([CH-]/[O+]=C\C)Oc1ccccc1

| R | barrier (kcal/mol) | reaction energy (kcal/mol) |
|---|---|---|
| formyl | 55 | +35 |
| carboxymethyl | 55 | +36 |
| trifluoromethoxy | 56 | +37 |
| methoxycarbonyl | 56 | +36 |
| 2-oxopropyl | 56 | +38 |
| methylthio | 56 | +37 |
| fluoro | 56 | +38 |
| dimethylphosphino | 56 | +37 |
| bromo | 56 | +38 |
| trifluoromethyl | 56 | +42 |
| phenoxy | 57 | +39 |
| methoxy | 57 | +40 |